Retro-[2+2] cycloaddition, calculated (gas phase, electronic energies; products apart; closed-shell steps only; from a machine-learned potential)

barrier, reaction energy in kcal/mol
- CC(O)C1(C)COC1 → C=C(C)C(C)O.C=O: 68 ± 1, 9 ± 1
- C#C[C@]1(Br)C[C@@H](O)N1C → C#CC(=C)Br.C/N=C/O: 58 ± 2, 11 ± 1
- CC(C)(F)[C@H]1C[C@H](O)O1 → C=CC(C)(C)F.O=CO: 54 ± 1, -4 ± 1
- CC1=NCC1F → C=CF.CC#N: 82 ± 1, -3 ± 1
- C[C@H]1OC(=N)[Si@H]1C=N → C/C=[SiH]\C=N.N=C=O: 54 ± 2, 14 ± 1
- BrC1=NCC1 → C=C.N#CBr: 57 ± 1, 12 ± 1